Computed reactions, easiest found (electronic energies, gas phase; reactants and products apart; machine-learned potential)

reactant: CC(=C=N)/C(C)=C(\C)O
product: C=C(O)/C(C)=C(/C)C=N
barrier: 133 ± 3 kJ/mol
reaction energy: -31 ± 3 kJ/mol

reactant: CC(=C=N)/C(C)=C(\C)O
product: C/C(C#N)=C(\C)C(C)O
barrier: 172 ± 3 kJ/mol
reaction energy: -98 ± 3 kJ/mol

reactant: CC(=C=N)/C(C)=C(\C)O
product: CC1=C(C)C(C)(O)N=C1
barrier: 260 ± 3 kJ/mol
reaction energy: -112 ± 3 kJ/mol

reactant: CC(=C=N)/C(C)=C(\C)O
product: CC(=C=N)[C@@]1(C)C[C@@H]1O
barrier: 327 ± 9 kJ/mol
reaction energy: +57 ± 3 kJ/mol

reactant: CC(=C=N)/C(C)=C(\C)O
product: C.CC(O)=C=C(C)C#N
barrier: 344 ± 3 kJ/mol
reaction energy: +37 ± 3 kJ/mol

reactant: C=CC(C)CNS
product: CC1CCSNC1
barrier: 171 ± 9 kJ/mol
reaction energy: -100 ± 2 kJ/mol

reactant: C=CC(C)CNS
product: C/C=C/C.C=NS
barrier: 196 ± 2 kJ/mol
reaction energy: +69 ± 2 kJ/mol

reactant: C=CC(C)CNS
product: C/C=C\C.C=NS
barrier: 211 ± 2 kJ/mol
reaction energy: +73 ± 2 kJ/mol

reactant: C=CC(C)CNS
product: C/C=C/CS.C=N
barrier: 290 ± 9 kJ/mol
reaction energy: +40 ± 2 kJ/mol

reactant: C=CC(C)CNS
product: C=CCC.C=NS
barrier: 413 ± 2 kJ/mol
reaction energy: +79 ± 2 kJ/mol

reactant: C#C[C@H]1[C@H]2C[C@@H]12.C/N=C(/N)CCl
product: CN[C@@](N)(C=C=C1[C@H]2C[C@@H]12)CCl
barrier: 160 ± 4 kJ/mol
reaction energy: -25 ± 4 kJ/mol

reactant: C#C[C@H]1[C@H]2C[C@@H]12.C/N=C(/N)CCl
product: C=C(N/C(CCl)=N/C)[C@@H]1[C@@H]2C[C@@H]21
barrier: 356 ± 4 kJ/mol
reaction energy: -141 ± 4 kJ/mol